[1,5] hydrogen shift: 6 computed examples (gas phase, no zero-point energy; closed-shell steps only; from a machine-learned potential, ±0.6 kcal/mol)

(barrier, reaction energy; kcal/mol)
C#C/N=C(\C)CC | C=C=NC(=C)CC | 50 | -6
C/C(Cl)=C(\[SiH3])C=N | C=C(Cl)/C([SiH3])=C/N | 100 | 2
N=CC1=C(N=C=O)NSS1 | N=C=C1SSN/C1=N/C=O | 37 | 16
CC1=CN=C(O)C1C | CC1=C(C)C(O)N=C1 | 36 | 9
C/C(F)=C/C1=NCCC1 | C=C(F)/C=C1/CCCN1 | 66 | 5
C=N/C(N)=C(\C)SC | C=C(SC)/C(N)=N\C | 35 | -3